Computed reactions, easiest found (gas phase, electronic energies; reactants and products apart; closed-shell steps only)

Start: CCC=C=C=C(O)NC
→ CCCC#C/C(O)=N/C: energy change -13.6 ± 0.6 kcal/mol, activation energy 36.7 ± 0.6 kcal/mol
→ CCC=C=C=C([O-])[NH2+]C: energy change 19.9 ± 0.6 kcal/mol, activation energy 38.8 ± 0.6 kcal/mol
→ CCC=C=C=C=NC.O: energy change 20.8 ± 0.7 kcal/mol, activation energy 63.4 ± 0.6 kcal/mol
→ CNC(O)C#CC1CC1: energy change 8.4 ± 0.6 kcal/mol, activation energy 83.0 ± 0.7 kcal/mol


Start: NP1CO1.O=C=C1CC=N1
→ O=C(NP1CO1)C1CC=N1: energy change -44.9 ± 0.7 kcal/mol, activation energy 35.9 ± 0.7 kcal/mol
→ O=C(NP1CO1)C1=NCC1: energy change -47.1 ± 0.7 kcal/mol, activation energy 49.8 ± 0.7 kcal/mol
→ NP1O[C@H]1[C@H]1CC(C=O)=N1: energy change -39.5 ± 0.7 kcal/mol, activation energy 62.6 ± 0.9 kcal/mol


Start: CCOCC(C)(O)CC
→ C=C(CC)COCC.O: energy change 17.5 ± 0.4 kcal/mol, activation energy 70.9 ± 0.4 kcal/mol
→ C=C.CCC(C)(O)CO: energy change 19.1 ± 0.4 kcal/mol, activation energy 72.7 ± 0.4 kcal/mol
→ C/C=C(/C)COCC.O: energy change 17.1 ± 0.4 kcal/mol, activation energy 73.9 ± 0.4 kcal/mol
→ C.CCOCC(=O)CC: energy change 10.7 ± 0.4 kcal/mol, activation energy 87.4 ± 0.4 kcal/mol
→ CCC(C)=O.CCOC: energy change 13.5 ± 0.4 kcal/mol, activation energy 89.7 ± 0.4 kcal/mol
→ CC.CCOCC(C)=O: energy change 13.7 ± 0.4 kcal/mol, activation energy 91.5 ± 0.4 kcal/mol